Isomers, calculated energies in kJ/mol (electronic energies, gas phase; best shapes found)

CC1=CCOCS1 < CO/C=C\C(C)=S < C=C=CCOCS
0, 50 ± 2, 146 ± 2

C=C1COC(=O)O1 < C#CCOC(=O)O ≈ C=C=COC(=O)O < O=C(O)/C=C1/CO1 < O=C(O)OC1=CC1 < OC1(O)C=C=CO1 < OC12OC=C1CO2
0, 100 ± 1, 100 ± 1, 119 ± 1, 194 ± 1, 330 ± 1, 354 ± 1

O=C1C[C@H]2C[C@@H]1C2=O < O=C1C=C2CC1CO2 < O=C1C#CCC1CO < OC1=C[C@]23C[C@]12CO3 < OC1=C=C2CC1CO2
0, 247 ± 1, 294 ± 1, 328 ± 1, 389 ± 1

CC(C)(Cl)C(C=N)C=O < C[C@]1(Cl)C[C@@H](N)[C@@H]1C=O < CC(Cl)(C=C=O)CCN < CC(Cl)(/C=C/O)CC=N
0, 20 ± 3, 24 ± 3, 34 ± 3

O=C(O)OCC(F)(F)F < O=C(O)OC(F)(F)CF < OC1(F)OCC(F)(F)O1 < OC1(O)OC1C(F)(F)F
0, 32 ± 3, 47 ± 3, 151 ± 3

C/C(=C\S)C(C)(C)C < CC(C=S)C(C)(C)C < C[C@H]1[C@@H](S)CC1(C)C < CC(C)(C)[C@H]1C[C@H]1S
0, 5 ± 2, 14 ± 2, 47 ± 2